Calculated reactions (gas phase, electronic energies; reactants and products apart; closed-shell steps only)

CC/C(=C/[NH2:1])C(CBr)=[O:2] → CC/C(C=[NH:1])=C(\CBr)[OH:2] ([1,5] hydrogen shift): broken N1-H3; formed O2-H3; Ea = 10.2 ± 0.6 kcal/mol, ΔE = +7.9 ± 0.6 kcal/mol

CC/C(=C/N)C(=[O:1])[CH2:2]Br → CCC(=C/N)/C([OH:1])=[CH:2]/Br ([1,3] hydrogen shift): broken C2-H3; formed O1-H3; Ea = 64.9 ± 0.6 kcal/mol, ΔE = +13.0 ± 0.6 kcal/mol

CC/[C:1](=C/[NH2:2])C(=[O:3])[CH2:4]Br → CC[CH:1](C=[NH:2])/C([OH:3])=[CH:4]\Br (rearrangement): broken N2-H5, C4-H6; formed C1-H6, O3-H5; Ea = 77.9 ± 0.7 kcal/mol, ΔE = +17.4 ± 0.6 kcal/mol

C=C[CH:1]1C=C[N:2]1C#COCC → C=C/[CH:1]=C/C=[N:2]/C#COCC (ring opening): broken C1-N2; Ea = 17.3 ± 0.8 kcal/mol, ΔE = -28.1 ± 0.8 kcal/mol

CCO[C:4]#C[N:3]1C=C[CH:2]1C=[CH2:1] → CCO[C:4]1=C=[N:3]/C=C\[CH:2]=C\[CH2:1]1 ([3,3] sigmatropic shift): broken C2-N3; formed C1-C4; Ea = 19.2 ± 0.8 kcal/mol, ΔE = -26.4 ± 0.8 kcal/mol

C=C[CH:1]1C=CN1C#[C:2]OCC → C=C[C:1]1=[N+](/[C-]=[CH:2]/OCC)C=C1 ([1,4] hydrogen shift): broken C1-H3; formed C2-H3; Ea = 60.1 ± 0.8 kcal/mol, ΔE = +21.8 ± 2.1 kcal/mol

CCC([S:3][CH2:2][CH3:1])=[C:4]=C=S → CCC(=[S:3])[CH:4]=C=S.[CH2:1]=[CH2:2] (loss of ethylene): broken C1-H5, C2-S3; formed C4-H5; Ea = 49.5 ± 0.6 kcal/mol, ΔE = +18.0 ± 0.7 kcal/mol

CC[C:3](=C=[C:4]=S)[S:2][CH2:1]C → CC[C:3]#C[CH:4]=S.C[CH:1]=[S:2] (fragmentation): broken C1-H5, S2-C3; formed C4-H5; Ea = 51.9 ± 0.7 kcal/mol, ΔE = +33.4 ± 0.6 kcal/mol

CCC(=C=C=[S:3])[S:2][CH2:1]C → CCC(C#C[S:3][CH2:1]C)=[S:2] ([1,5] shift of a group): broken C1-S2; formed C1-S3; Ea = 64.1 ± 0.9 kcal/mol, ΔE = +5.8 ± 0.6 kcal/mol

CCS[C:1](=C=[C:2]=S)[CH2:3][CH3:4] → CCS[C:1]#C[CH:2]=S.[CH2:3]=[CH2:4] (loss of ethylene): broken C1-C3, C4-H5; formed C2-H5; Ea = 65.4 ± 0.6 kcal/mol, ΔE = +37.0 ± 0.6 kcal/mol

CC1CC(=[O:1])C1=C=C=[C:2]=S → CC1CC2=C1C#C[C:2](=S)[O:1]2 (ring closure (ring of 6)): formed O1-C2; Ea = 40.8 ± 0.7 kcal/mol, ΔE = +37.2 ± 0.7 kcal/mol

O=C1C[CH:2]([CH3:1])[C:3]1=C=[C:4]=C=S → O=C(C[CH:2]=[CH2:1])[C:3]#C[CH:4]=C=S (rearrangement): broken C1-H5, C2-C3; formed C4-H5; Ea = 48.6 ± 0.7 kcal/mol, ΔE = +4.0 ± 0.7 kcal/mol

C[CH:1]1CC(=O)C1=C=C=[C:2]=S → C[C:1]1=C(C#C[CH:2]=S)C(=O)C1 ([1,5] hydrogen shift): broken C1-H3; formed C2-H3; Ea = 65.4 ± 0.7 kcal/mol, ΔE = -4.4 ± 0.7 kcal/mol

C[CH:1]1CC(=O)[C:2]1=C=C=C=[S:3] → C[CH:1]1CC(=O)[C:2]#CC#C[S:3]1 ([1,5] shift of a group): broken C1-C2; formed C1-S3; Ea = 72.8 ± 2.2 kcal/mol, ΔE = +37.4 ± 0.7 kcal/mol

CC1[CH2:1][C:2](=O)[C:3]1=C=C=C=S → CC([CH:1]=[C:2]=O)[CH:3]=C=C=C=S (rearrangement): broken C1-H4, C2-C3; formed C3-H4; Ea = 74.4 ± 0.8 kcal/mol, ΔE = +6.9 ± 0.7 kcal/mol

N#COC1=C(F)[CH2:1][C:2]1=O → N#COC(C(F)=[CH2:1])=[C:2]=O (ring opening): broken C1-C2; Ea = 26.7 ± 0.6 kcal/mol, ΔE = +5.7 ± 0.6 kcal/mol

N#[C:1][O:2]C1=[C:3](F)C[C:4]1=[O:5] → N#[C:1][O:5][C:4]12C[C:3]1(F)C2=[O:2] (rearrangement): broken C1-O2; formed C1-O5, C3-C4; Ea = 60.0 ± 0.6 kcal/mol, ΔE = +33.9 ± 0.6 kcal/mol

O=C1C([O:3][C:2]#[N:1])=C(F)[CH2:4]1 → O=C1C(=[O:3])C(F)=[CH:4]1.[NH+:1]#[C-:2] (fragmentation): broken C2-O3, C4-H5; formed N1-H5; Ea = 69.4 ± 0.7 kcal/mol, ΔE = +8.9 ± 0.6 kcal/mol

N#COC1=C(F)[CH2:1]C1=[O:2] → N#COC1=C(F)[CH:1]=C1[OH:2] ([1,3] hydrogen shift): broken C1-H3; formed O2-H3; Ea = 91.9 ± 0.6 kcal/mol, ΔE = +50.5 ± 0.7 kcal/mol

O=C(F)C(/N=C\[O:2][CH3:1])=[O:3] → O=C(F)/C(=N/C=[O:2])[O:3][CH3:1] ([1,5] shift of a group): broken C1-O2; formed C1-O3; Ea = 60.6 ± 0.6 kcal/mol, ΔE = +3.4 ± 0.6 kcal/mol

O=C(F)[C:2](/N=C\O[CH3:1])=[O:3] → O=C(F)[C:2]1([OH:3])N=CO[CH2:1]1 (rearrangement): broken C1-H4; formed C1-C2, O3-H4; Ea = 76.6 ± 0.6 kcal/mol, ΔE = -12.4 ± 0.7 kcal/mol

C[C@@H](O)[C@]1(C)[C@H:1]([OH:2])[N:3]1C=[S:4] → C[C@@H](O)[C@](C)([CH:1]=[O:2])/[N:3]=C\[SH:4] (rearrangement): broken C1-N3, O2-H5; formed S4-H5; Ea = 16.5 ± 0.7 kcal/mol, ΔE = -10.1 ± 0.7 kcal/mol

C[C@@H](O)[C@:1]1([CH3:2])[C@H](O)[N:3]1C=[S:4] → C[C@@H](O)[C:1]([C@H](O)/[N:3]=C/[SH:4])=[CH2:2] (rearrangement): broken C1-N3, C2-H5; formed S4-H5; Ea = 40.4 ± 0.7 kcal/mol, ΔE = -3.9 ± 0.7 kcal/mol

C[C@@H:1](O)[C@:2]1(C)[C@H](O)[N:3]1C=[S:4] → C/[C:1](O)=[C:2](\C)C(O)/[N:3]=C/[SH:4] (rearrangement): broken C1-H5, C2-N3; formed S4-H5; Ea = 44.5 ± 0.7 kcal/mol, ΔE = -9.0 ± 0.7 kcal/mol

C[C@@H](O)[C@]1(C)[C@H]([OH:1])N1[CH:2]=[S:3] → C[C@@H](O)[C@]1(C)[C@H]2N1[C@@H:2]([SH:3])[O:1]2 (rearrangement): broken O1-H4; formed O1-C2, S3-H4; Ea = 74.8 ± 0.7 kcal/mol, ΔE = +27.8 ± 0.7 kcal/mol

CCC(CC)[C@H](C=N)[C@@H:1]([CH3:2])[PH2:3] → CCC(CC)C(C=N)[CH:1]=[PH:3].[CH4:2] (loss of methane): broken C1-C2, P3-H4; formed C2-H4; Ea = 90.5 ± 2.2 kcal/mol, ΔE = +17.5 ± 0.8 kcal/mol

CC(=[CH2:1])[Si:2]1([CH2:3][OH:4])C=CCC1 → CC([CH3:1])=[Si:2]1C=CCC1.[CH2:3]=[O:4] (loss of formaldehyde): broken Si2-C3, O4-H5; formed C1-H5; Ea = 48.5 ± 0.7 kcal/mol, ΔE = +42.0 ± 0.7 kcal/mol

C=C(C)[Si:1]1([CH2:2][OH:3])C=[CH:4]CC1 → C=C(C)[Si:1]1=C[CH2:4]CC1.[CH2:2]=[O:3] (loss of formaldehyde): broken Si1-C2, O3-H5; formed C4-H5; Ea = 56.3 ± 0.7 kcal/mol, ΔE = +46.5 ± 0.7 kcal/mol

C=C(C)[Si:1]1([CH2:2][OH:3])CCC=[CH:4]1 → C=C(C)[Si:1]1([OH:3])CCC=[CH:4][CH2:2]1 (rearrangement): broken Si1-C4, C2-O3; formed Si1-O3, C2-C4; Ea = 61.7 ± 0.8 kcal/mol, ΔE = -42.8 ± 0.7 kcal/mol

C[C:2]([Si]1(C[OH:3])C=CCC1)=[CH2:1] → C[C@H:2]1[Si@@]2(C=CCC2)C[O:3][CH2:1]1 (rearrangement): broken O3-H4; formed C1-O3, C2-H4; Ea = 67.4 ± 0.7 kcal/mol, ΔE = -6.5 ± 0.7 kcal/mol

C=C(C)[Si]1(C[OH:1])CC[CH:3]=[CH:2]1 → C=C(C)[Si@]12CC[C@H:3]([O:1]C1)[CH2:2]2 (rearrangement): broken O1-H4; formed O1-C3, C2-H4; Ea = 72.7 ± 0.7 kcal/mol, ΔE = -1.0 ± 0.7 kcal/mol

C=C(C)[Si]1(C[OH:1])CC[CH:3]=[CH:2]1 → C=C(C)[Si@@]12CC[CH2:3][C@@H:2]1[O:1]C2 (rearrangement): broken O1-H4; formed O1-C2, C3-H4; Ea = 74.7 ± 0.7 kcal/mol, ΔE = +11.7 ± 0.7 kcal/mol

CN[P:1]([NH2:2])[CH2:3][Br:4] → CN[P:1]([CH2:3][NH2:2])[Br:4] (rearrangement): broken P1-N2, C3-Br4; formed P1-Br4, N2-C3; Ea = 44.1 ± 0.4 kcal/mol, ΔE = -3.8 ± 0.4 kcal/mol

C[NH:1][P:2](CBr)[NH2:3] → C/[N:1]=[P:2]/CBr.[NH3:3] (loss of ammonia): broken N1-H4, P2-N3; formed N3-H4; Ea = 49.9 ± 0.4 kcal/mol, ΔE = +39.0 ± 0.4 kcal/mol

C[NH:1][P:2](N)[CH2:3]Br → C[NH2:1].N/[P:2]=[CH:3]\Br (loss of methylamine): broken N1-P2, C3-H4; formed N1-H4; Ea = 56.1 ± 0.4 kcal/mol, ΔE = +33.8 ± 0.4 kcal/mol

C[NH:1][P:2](N)[CH2:3]Br → Br[CH3:3].C/[N:1]=[P:2]\N (loss of bromomethane): broken N1-H4, P2-C3; formed C3-H4; Ea = 66.0 ± 0.4 kcal/mol, ΔE = +21.3 ± 0.4 kcal/mol

CN[P:1]([NH2:2])[CH2:3]Br → Br[CH3:3].CN[P:1]=[NH:2] (loss of bromomethane): broken P1-C3, N2-H4; formed C3-H4; Ea = 77.0 ± 0.4 kcal/mol, ΔE = +22.0 ± 0.4 kcal/mol

FC(F)=[C:2]=C=N[NH2:1] → FC(F)=[CH:2][C]N=[NH:1] ([1,4] hydrogen shift): broken N1-H3; formed C2-H3; Ea = 55.1 ± 0.5 kcal/mol, ΔE = -5.5 ± 0.5 kcal/mol

NN=[C:1]=C=[C:2](F)[F:3] → N/N=[C:1](/C#[C:2]F)[F:3] ([1,3] shift of a group): broken C2-F3; formed C1-F3; Ea = 58.6 ± 0.5 kcal/mol, ΔE = +3.2 ± 0.5 kcal/mol

FC(F)=C=[C:2]=N[NH2:1] → FC(F)=C=[CH:2]N=[NH:1] ([1,3] hydrogen shift): broken N1-H3; formed C2-H3; Ea = 62.5 ± 0.5 kcal/mol, ΔE = +0.3 ± 0.5 kcal/mol

F[C:2](F)=C=C=N[NH2:1] → F[C:2]1(F)[C-]=C=N[NH2+:1]1 (ring closure (ring of 5)): formed N1-C2; Ea = 69.2 ± 0.5 kcal/mol, ΔE = +68.5 ± 0.5 kcal/mol

C=C1[CH2:1]N=[C:2]1C.C[C:3](P(F)F)=[S:4] → C=C1[CH:1]=N[C@@:2]1(C)[S:4][C@@H:3](C)P(F)F (addition): broken C1-H5; formed C2-S4, H5-C3; Ea = 21.6 ± 0.9 kcal/mol, ΔE = -20.9 ± 0.8 kcal/mol

CC1=[N:2]CC1=[CH2:1].C[C:3](P(F)F)=[S:4] → CC1=C2C[N:2]1[C:3](C)(P(F)F)[S:4][CH2:1]2 ([4+2] cycloaddition): formed C1-S4, N2-C3; Ea = 22.8 ± 0.8 kcal/mol, ΔE = +17.1 ± 0.8 kcal/mol

CC1=NC[C:2]1=[CH2:1].FP(F)C([CH3:3])=[S:4] → CC1=NC[C:2]1([CH3:1])[S:4]C(P(F)F)=[CH2:3] (addition): broken C3-H5; formed C1-H5, C2-S4; Ea = 39.9 ± 2.2 kcal/mol, ΔE = -24.0 ± 0.8 kcal/mol